Isomers by computed energy, kcal/mol (gas phase, electronic energies; best shapes found; ±0.4 kcal/mol)

| isomer | energy |
|---|---|
| C#C[C@@H]1C=CC[C@@H]1OC | 0.0 |
| C#CC/C=C\C=C/OC | 12.1 |
| C#C/C=C/C=C\COC | 12.4 |
| C#C[C@@H]1C=C[C@@H]1COC | 24.8 |